Loss of ethane: 6 computed examples (gas phase, electronic energies; products apart; closed-shell steps only; machine-learned potential, ±3 kJ/mol)

barrier, reaction energy in kJ/mol
CCC(O)(C=O)N(C)SC>>CC.CSN(C)C(=O)C=O  358  20
C=CCC(C)(O)CC(=O)CC>>C=CCC(C)(O)C=C=O.CC  408  133
CCC1(O)CCNSC1>>CC.O=C1CCNSC1  415  58
C=C=CC(N)CC>>C=C=CC=N.CC  437  65
CC[C@H](O)[C@H](S)C(C)(C)CC>>C=C(C)[C@@H](S)[C@@H](O)CC.CC  483  80
CC/C(=N/O)N(CNC)NC>>CC.CNN1CN(C)/C1=N/O  489  112